Calculated relative energies of isomers, kcal/mol (gas phase, electronic energies; best shapes found; ±0.7 kcal/mol)

| isomer | energy |
|---|---|
| N#C[C@H](O)[C@@H]1CC[C@H](F)O1 | 0.0 |
| N=C1[C@H](O)[C@@H]2C[C@H]1[C@H](F)O2 | 7.0 |
| N#C[C@H](O)/C=C/C[C@@H](O)F | 13.7 |
| O[C@H]1[C]N[C@@H]2C[C@H](F)O[C@H]12 | 36.5 |

| isomer | energy |
|---|---|
| CNCONC=O | 0.0 |
| CNCO/N=C/O | 2.2 |
| CN1CONC1O | 4.4 |